Computed reactions, easiest found (gas phase, no zero-point energy; products apart; ±0.6 kcal/mol)

Reactant: C#COC(CNC)OC
Product: C=C=O.CN/C=C/OC
Barrier: 30.9 kcal/mol
Reaction energy: -12.8 kcal/mol

Reactant: C#COC(CNC)OC
Product: CNCC(C=C=O)OC
Barrier: 43.8 kcal/mol
Reaction energy: -33.9 kcal/mol

Reactant: C#COC(CNC)OC
Product: CC=C=O.CNCC=O
Barrier: 71.8 kcal/mol
Reaction energy: -28.6 kcal/mol

Reactant: C#COC(CNC)OC
Product: C#COC.CNCC=O
Barrier: 78.8 kcal/mol
Reaction energy: 13.6 kcal/mol